Computed barriers and reaction energies (gas phase, electronic energies; machine-learned potential, ±2 kcal/mol)

FC(N=[S:2])P[OH:1]>>FC(N=[SH+:2])P[O-:1]
broken O1–H3; formed S2–H3
Ea = 12.6 kcal/mol, energy change 6.9 kcal/mol

O[PH:1]C(F)[N:2]=S>>O[P:1]1C(F)[NH+:2]1[S-]
broken P1–H3; formed P1–N2, N2–H3
Ea = 18.0 kcal/mol, energy change -9.4 kcal/mol

O[PH:1]C(F)[N:2]=[S:3]>>O[P:1]1C(F)[N:2]1[SH:3]
broken P1–H4; formed P1–N2, S3–H4
Ea = 22.9 kcal/mol, energy change -19.9 kcal/mol

OP[CH:1](F)N=[S:2]>>OP/[C:1](F)=N\[SH:2]
broken C1–H3; formed S2–H3
Ea = 44.5 kcal/mol, energy change -18.4 kcal/mol